Loss of methane: 6 computed examples (gas phase, no zero-point energy; products apart; closed-shell steps only; from a machine-learned potential)

reaction energy, barrier in kJ/mol
CC(CS)/N=C(\N)CN | C.N=C(CN)/N=C/CS | 97 ± 3 | 284 ± 3
CC(C1=CO1)C(C)(C)O | C.CC(=O)C(C)C1=CO1 | 37 ± 2 | 363 ± 2
C/N=C(/ON)C(C)NC | C.C=N/C(=C/NC)ON | 114 ± 3 | 313 ± 3
C=C(C)N[SiH](C)COC(=N)O | C.C=C(C)/N=[SiH]\COC(=N)O | 223 ± 3 | 344 ± 3
CC(C)(Cl)/C(O)=C\N | C.C/C(Cl)=C(/O)C=N | 45 ± 2 | 292 ± 2
CC[C@](C)(O)[C@H](N)C=N | C.CCC(=O)C(N)C=N | 44 ± 3 | 378 ± 3